Lowest calculated barriers found (gas phase, no zero-point energy; products apart; machine-learned potential, ±2 kJ/mol)

From CC1=NC([SiH3])(Cl)CC1
* CC1=CCC([SiH3])=N1.Cl, barrier 152 kJ/mol, ΔE 67 kJ/mol
* CC1=NC([SiH2]Cl)CC1, barrier 157 kJ/mol, ΔE -155 kJ/mol
* CC1=NC([SiH3])=CC1.Cl, barrier 180 kJ/mol, ΔE 59 kJ/mol
* C=C1CCC([SiH3])=N1.Cl, barrier 189 kJ/mol, ΔE 83 kJ/mol
* CC1=CCC(Cl)=N1.[SiH4], barrier 247 kJ/mol, ΔE 110 kJ/mol
* C[C@@H]1CC[C@@]2(Cl)[SiH2]N12, barrier 249 kJ/mol, ΔE 48 kJ/mol
* C=C1CCC([SiH3])(Cl)N1, barrier 299 kJ/mol, ΔE 17 kJ/mol